Computed barriers and reaction energies (gas phase, electronic energies; reactants and products apart; closed-shell steps only; from a machine-learned potential, ±3 kJ/mol)

C=C(C)[CH:3]=[CH2:4].O=[C:2]=[CH:1]CF>>C=C(C)[C@@H:3]1[C@H:1](CF)[C:2](=O)[CH2:4]1
formed C1–C3, C2–C4
reaction energy -96 kJ/mol, barrier 85 kJ/mol

C=CC(=[CH2:3])[CH3:4].FCC=[C:1]=[O:2]>>C=CC([CH2:3]/[C:1](=C\CF)[OH:2])=[CH2:4]
broken C4–H5; formed C1–C3, O2–H5
reaction energy -71 kJ/mol, barrier 103 kJ/mol

C=C[C:4](C)=[CH2:3].FC[CH:1]=C=[O:2]>>C=C[C:4](C)([O:2]C#[C:1]CF)[CH3:3]
broken C1–H5; formed O2–C4, H5–C3
reaction energy +68 kJ/mol, barrier 183 kJ/mol


C(=[CH2:1])[CH2:2]C1CO1.O1[C@H]2S[C@H]2[C:4]1=[CH2:3]>>C(/[CH2:1][CH2:3][C@@H:4]1O[C@H]2S[C@H]21)=[CH:2]\[C@H]1CO1
broken C2–H5; formed C1–C3, H5–C4
reaction energy -113 kJ/mol, barrier 158 kJ/mol

C=C1O[C@H]2[S:2][C@@H:3]12.C=CCC1C[O:1]1>>C=CC[C@H]1C[O+:1]1[C@H:3]1C(=C)O[C@H]1[S-:2]
broken S2–C3; formed O1–C3
reaction energy +112 kJ/mol, barrier 170 kJ/mol


CP(C)[CH3:3].O=C=C[B:1](O)[OH:2]>>CP(C)[CH2:3][B:1](O)C=C=O.[OH2:2]
broken B1–O2, C3–H4; formed B1–C3, O2–H4
reaction energy +106 kJ/mol, barrier 289 kJ/mol

CP(C)[CH3:3].O=[C:2]=[CH:1]B(O)O>>CP(C)[CH2:3][C:2](=O)[CH2:1]B(O)O
broken C3–H4; formed C1–H4, C2–C3
reaction energy -93 kJ/mol, barrier 301 kJ/mol

CP(C)[CH3:3].O=[C:2]=[CH:1]B(O)O>>CP(C)[CH2:3][CH:1](B(O)O)[CH:2]=O
broken C3–H4; formed C1–C3, C2–H4
reaction energy -49 kJ/mol, barrier 323 kJ/mol

CP(C)[CH3:3].OB(O)C=[C:1]=[O:2]>>CP(C)[CH2:3]/[C:1](=C\B(O)O)[OH:2]
broken C3–H4; formed C1–C3, O2–H4
reaction energy -48 kJ/mol, barrier 331 kJ/mol